[R]CC#N with hydroxylamine (addition): calculated barriers for 21 substituents R (electronic energies, gas phase; relative to separate molecules; closed-shell steps only; lowest routes found; machine-learned potential, ±0.6 kcal/mol)

R = isopropenyl: C=C(C)CC#N.NO → C=C(C)CC(=N)NO

barrier, kcal/mol
CS(=O)(=O)CC#N.NO → CS(=O)(=O)CC(=N)NO: 51
CS(=O)CC#N.NO → CS(=O)CC(=N)NO: 41
COCC#N.NO → COCC(=N)NO: 49
N#CCCO.NO → N=C(CCO)NO: 53
N#CCCN.NO → N=C(CCN)NO: 54
N#CCS.NO → N=C(CS)NO: 50
N#CCCc1ccccc1.NO → N=C(CCc1ccccc1)NO: 51
C#CCC#N.NO → C#CCC(=N)NO: 52
CC#N.NO → CC(=N)NO: 54
N#CCc1ccc(C(F)(F)F)cc1.NO → N=C(Cc1ccc(C(F)(F)F)cc1)NO: 51
COc1ccc(CC#N)cc1.NO → COc1ccc(CC(=N)NO)cc1: 53
N#CCC1CC1.NO → N=C(CC1CC1)NO: 53
CN(C)CC#N.NO → CN(C)CC(=N)NO: 54
C=C(C)CC#N.NO → C=C(C)CC(=N)NO: 53
N#CCBr.NO → N=C(CBr)NO: 48
N#CCCCO.NO → N=C(CCCO)NO: 56
N#CCN.NO → N=C(CN)NO: 49
N#CC[SiH3].NO → N=C(C[SiH3])NO: 53
Cc1ccc(CC#N)cc1.NO → Cc1ccc(CC(=N)NO)cc1: 53
N#CCC(F)(F)F.NO → N=C(CC(F)(F)F)NO: 49
CC(C)(C)CC#N.NO → CC(C)(C)CC(=N)NO: 54